Calculated reaction energies (gas phase, electronic energies; products apart; from a machine-learned potential)

Reactions of Br[C@@]12O[C@@H]1CS2

| product | reaction energy (eV) |
|---|---|
| O=C(Br)C1CS1 | -1.60 ± 0.02 |
| C=COC(=S)Br | -0.77 ± 0.02 |
| [S-]CC1[O+]=C1Br | +2.24 ± 0.09 |

* * *

Reactions of CCOC(C)PC

| product | reaction energy (eV) |
|---|---|
| C/C=P\C.CCO | +0.62 ± 0.02 |
| C/C=P/C.CCO | +0.59 ± 0.02 |
| CC=[PH](C)OCC | +0.26 ± 0.02 |
| C=C.CPC(C)O | +0.76 ± 0.02 |
| C.CCO/C=P/C | +0.64 ± 0.02 |
| C.CCO/C=P\C | +0.69 ± 0.02 |
| CCCPC(C)O | -0.31 ± 0.02 |